[R]c1ccccn1 with ozone ([3+2] cycloaddition): computed barriers for 8 substituents R (gas phase, electronic energies; relative to separate molecules; lowest routes found; from a machine-learned potential, ±4 kJ/mol)

R = 2-furyl: O=[O+][O-].c1ccc(-c2ccco2)nc1 → C1=C[C@@H]2OOO[C@]2(c2ccco2)N=C1

barrier, kJ/mol
Fc1ccc(-c2ccccn2)cc1.O=[O+][O-] → Fc1ccc([C@@]23N=CC=C[C@@H]2OOO3)cc1: 51
ClCc1ccccn1.O=[O+][O-] → ClC[C@@]12N=CC=C[C@@H]1OOO2: 52
C=Cc1ccccn1.O=[O+][O-] → C=C[C@@]12N=CC=C[C@@H]1OOO2: 55
O=[O+][O-].OCCc1ccccn1 → OCC[C@@]12N=CC=C[C@@H]1OOO2: 63
FC(F)(F)Oc1ccccn1.O=[O+][O-] → FC(F)(F)O[C@@]12N=CC=C[C@@H]1OOO2: 65
Brc1ccccn1.O=[O+][O-] → Br[C@@]12N=CC=C[C@@H]1OOO2: 67
O=[O+][O-].c1ccc(-c2ccco2)nc1 → C1=C[C@@H]2OOO[C@]2(c2ccco2)N=C1: 68
O=C(O)c1ccccn1.O=[O+][O-] → O=C(O)[C@@]12N=CC=C[C@@H]1OOO2: 77